Computed reactions and their energies (electronic energies, gas phase; reactants and products apart; ±0.03 eV)

{"reactant": "CC(=O)/C=C\\O.c1cc[nH]c1", "reactions_ev": [{"product": "C/C(O)=C/C=O.c1cc[nH]c1", "reaction_energy": 0.01, "type": "hydrogen shift, carried by another molecule"}]}